Easiest reactions found, calculated (electronic energies, gas phase; relative to separate molecules; machine-learned potential, ±2 kcal/mol)

{
  "reactant": "OC1=CN=C=C1.ON1OCCS1",
  "reactions_kcal_mol": [
    {
      "product": "OC1=C[C@@H]([C@@H]2CON(O)S2)N=C1",
      "barrier": 0,
      "reaction_energy": -87,
      "type": "addition"
    },
    {
      "product": "OC1=CC(ON2OCCS2)N=C1",
      "barrier": 6,
      "reaction_energy": -78,
      "type": "addition"
    }
  ]
}